Calculated start, saddle point and product (gas phase, no zero-point energy; ±0.8 kcal/mol)

C#C[C@@](F)(C(C)=S)[C@@H](O)SC → C#C/C(F)=C(\C)S.CSC=O

Start (Å)
C -2.80 0.03 -1.52
C -2.01 -0.16 -0.64
C -1.07 -0.35 0.47
F -1.78 -0.92 1.53
C 0.10 -1.27 0.12
C 0.40 -1.47 -1.32
S 0.96 -1.95 1.31
C -0.59 1.04 0.98
O 0.04 0.97 2.21
S 0.38 1.95 -0.29
C 2.06 1.41 0.10
H -3.51 0.19 -2.30
H 0.49 -0.50 -1.81
H -0.44 -1.97 -1.80
H 1.30 -2.05 -1.45
H -1.50 1.64 1.09
H 0.38 0.07 2.34
H 2.28 0.41 -0.26
H 2.71 2.13 -0.39
H 2.21 1.47 1.17

Saddle point (Å), 26.4 kcal/mol above the start
C -3.00 -0.08 -1.47
C -2.22 -0.50 -0.65
C -1.29 -0.90 0.35
F -1.86 -1.12 1.56
C -0.02 -1.41 0.10
C 0.48 -1.39 -1.31
S 0.99 -1.88 1.37
C -0.46 1.06 0.98
O 0.18 0.74 2.05
S 0.32 1.90 -0.34
C 2.04 1.79 0.19
H -3.69 0.25 -2.20
H 1.27 -0.64 -1.41
H -0.30 -1.18 -2.03
H 0.93 -2.36 -1.54
H -1.52 1.28 1.06
H 0.62 -0.23 1.99
H 2.37 0.76 0.26
H 2.62 2.31 -0.57
H 2.16 2.29 1.15

Product (Å), -4.4 kcal/mol from the start
C -3.34 -0.53 -1.54
C -2.44 -0.83 -0.79
C -1.40 -1.17 0.11
F -1.78 -1.19 1.41
C -0.13 -1.42 -0.22
C 0.35 -1.40 -1.64
S 1.11 -1.77 0.96
C -0.27 1.65 1.23
O 0.16 1.31 2.30
S 0.71 2.20 -0.12
C 2.33 2.04 0.64
H -4.13 -0.28 -2.20
H 1.02 -0.56 -1.80
H -0.49 -1.32 -2.32
H 0.90 -2.32 -1.86
H -1.34 1.65 0.98
H 0.41 -1.44 2.05
H 2.48 1.02 0.96
H 3.06 2.31 -0.12
H 2.42 2.72 1.49

Changing bonds at start, saddle and product (Å; atoms numbered as listed): C3-C8 1.55, 2.22, 3.23; O9-H17 0.97, 1.08, 2.76; S7-H17 2.34, 1.80, 1.34


O=C(O)c1ccc(OC(F)(F)F)o1 → FC(F)(F)Oc1ccco1.O=C=O (loss of carbon dioxide)

Start (Å)
C -0.65 1.17 0.54
C -0.08 0.83 -0.72
C 0.27 -0.48 -0.58
O -0.02 -0.97 0.63
C -0.60 0.06 1.32
O 0.84 -1.41 -1.37
C 1.33 -1.00 -2.57
F 1.83 -2.05 -3.17
F 0.38 -0.47 -3.34
F 2.28 -0.09 -2.43
C -1.00 -0.26 2.70
O -0.82 -1.32 3.22
O -1.60 0.75 3.37
H -1.04 2.14 0.81
H 0.04 1.45 -1.59
H -1.69 1.53 2.81

Saddle point (Å), 59.8 kcal/mol above the start
C -0.34 1.30 0.67
C 0.21 0.92 -0.55
C 0.10 -0.45 -0.55
O -0.45 -0.94 0.53
C -0.77 0.15 1.35
O 0.41 -1.40 -1.45
C 0.95 -1.00 -2.64
F 1.18 -2.09 -3.34
F 0.12 -0.21 -3.31
F 2.09 -0.35 -2.47
C -0.70 -0.05 2.95
O 0.27 -0.47 3.52
O -1.86 0.35 3.30
H -0.44 2.30 1.06
H 0.61 1.54 -1.33
H -1.92 0.29 1.87

Product (Å), -12.5 kcal/mol from the start
C -0.55 1.61 0.61
C 0.62 1.06 -0.01
C 0.23 -0.15 -0.46
O -1.06 -0.42 -0.17
C -1.53 0.68 0.49
O 0.90 -1.16 -1.08
C 1.05 -1.03 -2.42
F 1.62 -2.13 -2.86
F -0.11 -0.87 -3.04
F 1.82 0.01 -2.73
C -0.64 -0.81 3.17
O 0.31 -1.21 2.64
O -1.59 -0.41 3.71
H -0.64 2.57 1.09
H 1.59 1.50 -0.11
H -2.55 0.64 0.80

Changing bonds at start, saddle and product (Å; atoms numbered as listed): C5-C11 1.47, 1.62, 3.20; O13-H16 0.96, 1.43, 3.24; C5-H16 2.36, 1.27, 1.07